Calculated reactions, lowest barriers found (gas phase, no zero-point energy; reactants and products apart; closed-shell steps only; from a machine-learned potential)

CC1=C(C)OC(=N)CC1
- C/C(O)=C(\C)CCC#N: barrier 60.1 ± 0.6 kcal/mol, reaction energy 4.1 ± 0.6 kcal/mol
- C=C(C)C(C)=O.C=C=N: barrier 67.8 ± 0.6 kcal/mol, reaction energy 41.3 ± 0.6 kcal/mol
- CC(=O)C(C)CCC#N: barrier 74.2 ± 0.7 kcal/mol, reaction energy -7.1 ± 0.6 kcal/mol
- C=C1CC[C@]2(N)O[C@]12C: barrier 82.3 ± 0.6 kcal/mol, reaction energy 16.3 ± 0.6 kcal/mol
- CC(=O)/C(C)=C\CC=N: barrier 82.6 ± 0.6 kcal/mol, reaction energy 14.1 ± 0.6 kcal/mol

C=NC(S)CO.NC(F)C(O)O
- CNC(S)CO.NC(F)C(=O)O: barrier 56.0 ± 0.9 kcal/mol, reaction energy -16.1 ± 0.9 kcal/mol

C=C(C)SSC(C)CC
- CC(C)=S.CCC(C)=S: barrier 39.9 ± 0.6 kcal/mol, reaction energy 20.0 ± 0.6 kcal/mol
- C=C(C)SS.C=CCC: barrier 69.7 ± 2.1 kcal/mol, reaction energy 27.1 ± 0.6 kcal/mol
- C#CC.CCC(C)SS: barrier 77.0 ± 0.7 kcal/mol, reaction energy 37.8 ± 0.6 kcal/mol
- C=C(C)SSCCCC: barrier 89.0 ± 0.6 kcal/mol, reaction energy 2.6 ± 0.6 kcal/mol

N=C1CON1.NC1(F)COC1
- N=C(CON)NC1(F)COC1: barrier 44.2 ± 0.8 kcal/mol, reaction energy -27.7 ± 0.8 kcal/mol